Addition: 25 computed examples (electronic energies, gas phase; relative to separate molecules; closed-shell steps only)

(barrier, reaction energy; kJ/mol)
- B.CC(Br)c1ccco1 → B[C@@]1([C@H](C)Br)CC=CO1: -3 ± 3, -60 ± 3
- C#CC(C)Br.CBC → C=C(B(C)C)C(C)Br: 20 ± 2, -209 ± 2
- C=P.CC(Br)C(=O)O → CPOC(=O)C(C)Br: 59 ± 2, -142 ± 2
- C=C(N)SC=O.N=C(O)O → C=C(N)SC(O)NC(=O)O: 88 ± 3, -105 ± 3
- CC#CNC#N.O=CCC[SiH3] → CC(=C=NC#N)C(O)CC[SiH3]: 94 ± 3, -111 ± 3
- BrC1=CCS1.CCCC=C=S → CCC/C=C(/[S-])C1C[S+]=C1Br: 97 ± 9, 40 ± 9
- C#CCCBr.C#N → N=CC=C=CCBr: 141 ± 2, -55 ± 2
- C=C1CC1S.N#CN1SC1N → N=C(CC1=C(S)C1)N1SC1N: 155 ± 3, -56 ± 3
- C=CC(=C)C=N.NN(Cl)C(=O)O → C=CC(C=N)COC(=O)N(N)Cl: 155 ± 4, -36 ± 4
- CC(=O)O.CC(Br)CO → CC(Br)COC(C)(O)O: 168 ± 3, 6 ± 3
- C#CCC(C)Br.CC(=O)O → CC(Br)C=C=CC(C)(O)O: 177 ± 3, 4 ± 3
- BrCCc1ccncc1.C=COC → CO[C@@H](C)[C@@H]1C=NC=C/C1=C/CBr: 182 ± 4, 24 ± 4
- Br.CC(Br)c1ccccc1 → C[C@@H](Br)C1=CC=CC[C@H]1Br: 191 ± 3, 41 ± 3
- C#CCC(C)Br.S → C=C(S)CC(C)Br: 210 ± 2, -144 ± 2
- C1=CCC=C1.FCCCBr → FC[C@@H](CBr)[C@H]1C=CCC1: 225 ± 3, -76 ± 3
- C=CC(=C)C.NCCCBr → CC(C)=CCC(Br)CCN: 229 ± 9, -97 ± 3
- C=CC(=C)C.CCCBr → C=C(C)[C@@H](C)[C@@H](C)CBr: 234 ± 9, -88 ± 3
- C1=CCC=C1.CC(C)Br → C[C@@H](Br)C[C@@H]1C=CCC1: 248 ± 3, -78 ± 3
- C1=CCC=C1.CC(Br)CO → OC[C@@H](Br)C[C@H]1C=CCC1: 256 ± 3, -74 ± 3
- C=CC(=C)C.CC(Br)CO → C=C[C@@H](C)COC[C@@H](C)Br: 260 ± 3, -35 ± 3
- C=CN(C)C.FC(F)(F)OCCBr → C[NH+](C)[CH-]CC(Br)COC(F)(F)F: 269 ± 4, 143 ± 4
- Fc1ccc(CCBr)cc1.c1ccoc1 → F[C@]1(c2ccoc2)C=C[C@H](CCBr)C=C1: 271 ± 5, 42 ± 4
- N#CCCCBr.Oc1ccccc1 → N#CCC[C@@H](Br)[C@H]1C=C[C@H](O)C=C1: 326 ± 4, 54 ± 4
- C=CO.CC(Cl)Br → CC(Cl)(Br)CCO: 370 ± 2, -91 ± 2
- C=CN(C)C.CC(C)C(C)Br → C[C@H](Br)[C@@H](C)CCCN(C)C: 422 ± 4, -74 ± 3